Computed reactions, easiest found (gas phase, no zero-point energy; reactants and products apart; ±0.019 eV)

reaction, reaction energy, barrier (eV)
CCN(CC=S)COC>>C=CS.CC/N=C/OC,+0.06,1.83
CCN(CC=S)COC>>CCN(C)COCC=S,-0.08,3.72
CN/C(O)=C\O>>C[NH2+]/C([O-])=C\O,+0.71,1.58
CN/C(O)=C\O>>CNC(=O)CO,-1.25,1.69
CN/C(O)=C\O>>CN=C=CO.O,+1.10,2.90
CN/C(O)=C\O>>C/N=C(\O)C=O.[H][H],+0.42,2.97
CN(C)[SiH2]Cl.CN1CC1=C=S>>CN1C/C1=C\S[SiH](Cl)N(C)C,-2.22,0.75